Lowest calculated barriers found (electronic energies, gas phase; reactants and products apart; machine-learned potential, ±0.8 kcal/mol)

reaction, barrier, reaction energy (kcal/mol)
NSCC1=CC1.SC[Si]1(Cl)CO1>>NSC[C@@H]1C[C@H]1SC[Si@]1(Cl)CO1  36.9  -52.3
NSCC1=CC1.SC[Si]1(Cl)CO1>>NSCC1([C@@H]2O[Si@]2(Cl)CS)CC1  73.5  -52.6
NSCC1=CC1.SC[Si]1(Cl)CO1>>NSC[C@@H]1C[C@H]1[C@H]1O[Si@@]1(Cl)CS  84.3  -54.2
COn1nc[nH]o[nH]1>>CO/[N+](=N/C=N)N[O-]  5.2  -7.7
COn1nc[nH]o[nH]1>>C=O.N=NN/C=[NH+]\[O-]  41.2  -38.7